Addition, calculated (electronic energies, gas phase; relative to separate molecules; closed-shell steps only; ±0.8 kcal/mol)

(reaction energy, barrier; kcal/mol)
Cc1coc(O)n1.S/N=N/C1CC1>>CC1=N[C@@H](O)O[C@@H]1[C@@H]1C[C@H]1/N=N/S  -8  68
C1CC2(C1)NO2.C=NC(C)=C=N>>C/N=C(/C)C(=N)[C@@H]1CC[C@]12NO2  -39  51
B/C(C)=N\NC.C#COC(C)=O>>C#COC(=C)O[BH2-]/C(C)=[NH+]\NC  -16  21
C=C=C/C=C/C.SC1NC=CO1>>C=C[C@@H](/C=C/C)[C@H]1C=N[C@H](S)O1  -39  28
CCSC(C)=O.NOC/C=C\S>>CCS[C@@](C)(O)[C@H](S)/C=C/ON  -5  44
COn1oc(S)nc1=S.OC1=CCS[C]1>>CON1OC(S)(C2=C(O)[C]SC2)N=C1S  -10  57
C=NCN(C)S.NC1=CNS1>>CN(S)CNCC1NSC1=N  -30  24
CC(=O)NC=S.CC1=CP1>>CC(=O)NCSC1P=C1C  -22  10
C=C=NC(F)=S.F[C@@H]1CO[C@@H]1Br>>C=C(/N=C(/F)S)[C@H]1O[C@H](Br)[C@@H]1F  -35  37
C=CNF.CNOC=O>>CNOC(O)C/C=N/F  -19  20
CC1(Br)C=C1.FC1=C[C]OC1>>C[C@@]1(Br)C=C1[C@H]1C=C(F)CO1  -61  15
BC1N/C1=N/O.Cc1cc(Cl)sn1>>B[C@@H]1N=C1N(O)[C@]1(C)C=C(Cl)SN1  15  29
CC(=S)C1=CN1.N#C/C=N/O>>C=C(SC(=N)/C=N/O)C1=CN1  -10  29
BrC1C=CP1.CC1=NSOC1>>C[C@@H]1COSN1P1C=C[C@H]1Br  -23  51
C=NC(O)(O)Cl.NC1=CC=NC1>>NC1(/C=N/C(O)(O)Cl)C=CNC1  -13  46